Isomers, calculated energies in kcal/mol (gas phase, electronic energies; best shapes found)

O=C(CB(O)O)OCC(F)F < C=C(OCC(F)F)OB(O)O < OB(O)/C=C(\O)OCC(F)F < OB1CC(O)(OCC(F)F)O1
0.0, 2.1 ± 0.8, 15.2 ± 0.8, 30.5 ± 0.8

C#CCCOC(=O)CCC#N < C#CCCO/C(O)=C/CC#N < N#CCCC1(O)C=C=CCO1 < C#CCCOC(=O)CC1C=N1
0.0, 25.0 ± 0.8, 33.2 ± 0.8, 45.0 ± 0.8

CS(=O)(=O)c1ccc(C(F)(F)F)o1 < CS(=O)(=O)C(=O)C=C=CC(F)(F)F < CS(=O)(=O)C=C=CC(=O)C(F)(F)F < C=S(=O)(O)c1ccc(C(F)(F)F)o1
0.0, 26.7 ± 0.9, 27.5 ± 0.9, 46.4 ± 0.9

C=C(C)c1ccc(S(C)=O)o1 < C=C(C)C1=CCC2(CS2=O)O1 < C=C(C)c1ccc([S+]([CH2-])O)o1
0.0, 10.7 ± 0.8, 28.7 ± 0.8

COC(=O)COC(=O)CC(C)C < COC(=O)CO[C@H]1C[C@@H](C)CO1 < COC(=O)CO/C(O)=C/C(C)C < COC(=O)CO/C(O)=C\C(C)C
0.0, 19.6 ± 0.5, 28.0 ± 0.5, 31.0 ± 0.5

CCOCOC=O < C1COCOCO1 < C=COCOCO < [CH]OCCOCO
0.0, 16.2 ± 0.3, 24.9 ± 0.3, 75.1 ± 0.3

N#CCOC(=O)COS(=O)(=O)O < N#CCOC1(O)COS(=O)(=O)O1 < N=C1CO/C(=C\OS(=O)(=O)O)O1
0.0, 13.7 ± 0.8, 25.0 ± 0.8

CCC(=O)OCS(C)=O < [CH2-][S+](O)COC(=O)CC < [CH2-][S+]1COC(O)(CC)O1 < CCC1(O)O[CH-][S+](C)O1
0.0, 26.5 ± 0.6, 28.0 ± 0.6, 49.1 ± 0.6

CCOC(=O)CC(=O)OO < CCO/C(O)=C/C(=O)OO < CCOC1(O)CC(=O)OO1 < CCOC(=O)/C=C(\O)OO < CCO/C(O)=C\C(=O)OO
0.0, 8.3 ± 0.4, 8.7 ± 0.4, 12.8 ± 0.4, 20.2 ± 0.4

ClCCC1OC[SiH2]O1 < O=C(CCCl)OC[SiH3] < O/C(=C\CCl)OC[SiH3] < O/C(=C/CCl)OC[SiH3]
0.0, 18.2 ± 0.6, 42.7 ± 0.6, 45.9 ± 0.6